[2,3] sigmatropic shift, calculated barrier and reaction energy (electronic energies, gas phase)

barrier, reaction energy in kcal/mol
COCC(N)=C=C(O)OOS → COC/C(N)=C(/[SH]=O)C(=O)O: 6.3 ± 0.8, -106.8 ± 0.8
O=C(C=S)N1C[SiH2]SO1 → O=S1OC(C=S)=NC[SiH2]1: 19.8 ± 0.6, -7.9 ± 0.6
CC/C(=C/O)OC=S → [CH]SC(O)C(=O)CC: 48.9 ± 0.6, 35.2 ± 0.6
CC1CC(=S)P1 → C=C1S[PH]1=CC: 49.6 ± 2.1, 29.1 ± 0.4